Calculated reactions, lowest barriers found (electronic energies, gas phase; reactants and products apart; closed-shell steps only; machine-learned potential)

reaction, barrier, reaction energy (eV)
C[C@H]1[C@@H]2OC(=O)[C@H]12>>CC(C=O)C=C=O,1.07 ± 0.02,-0.36 ± 0.01
C[C@H]1[C@@H]2OC(=O)[C@H]12>>CC1C=C1.O=C=O,2.33 ± 0.01,+0.23 ± 0.01
C[C@H]1[C@@H]2OC(=O)[C@H]12>>C=CC1CC(=O)O1,3.41 ± 0.01,-0.64 ± 0.01
CC1=NCNS1.CNC(C)(O)O>>CN[C@](C)(O)O[C@@]1(C)NCNS1,1.59 ± 0.04,+0.02 ± 0.04
N/C([SiH3])=C1\NN2OC=C12>>N/C([SiH3])=C1\NN=C1C=O,0.25 ± 0.03,-3.50 ± 0.03
FCC1=COCC(F)O1>>C=CF.O=CC(=O)CF,2.65 ± 0.03,+0.97 ± 0.03
FCC1=COCC(F)O1>>O=C(CF)CO/C=C/F,3.51 ± 0.03,+0.75 ± 0.03
FCC1=COCC(F)O1>>O=CCO/C=C(\F)CF,3.65 ± 0.03,+0.71 ± 0.03
FCC1=COCC(F)O1>>O=C(CF)CO/C=C\F,3.87 ± 0.03,+0.64 ± 0.03
FCC1=COCC(F)O1>>O=C(F)CO/C=C/CF,4.22 ± 0.03,-0.26 ± 0.03